Dissociation, calculated (gas phase, electronic energies; products in contact; closed-shell steps only; from a machine-learned potential)

(barrier, reaction energy; kJ/mol)
C=C(C)[C@@H](CC)[C@](C)(N)Br → C=C(C)C(CC)C(C)=[NH2+].[Br-]: 66 ± 3, 21 ± 3
N[C@@]1(Br)N[C@@]2(O)C[C@@H]12 → NC1=[NH+][C@@]2(O)C[C@@H]12.[Br-]: 66 ± 2, 19 ± 2
C[C@@]12C[C@@H]1NN2F → C[C@@]12C[C@@H]1[NH+]=N2.[F-]: 102 ± 2, 48 ± 2
C=C(C=O)N=N → C=C=C[O-].N#[NH+]: 282 ± 9, 268 ± 9
C[C@@H](C(=O)C=O)[C@@H](N)CO → C/C=C(\[O-])C=O.[NH2+]=CCO: 306 ± 10, 299 ± 11